Computed reactions, easiest found (gas phase, no zero-point energy)

Reactant: O=C=C=C1CC1Br
Product: C=CC(Br)=C=C=O
Reaction energy: -1.05 ± 0.02 eV
Barrier: 1.41 ± 0.09 eV

Reactant: O=C=C=C1CC1Br
Product: O=C1C#CC(Br)C1
Reaction energy: 0.80 ± 0.02 eV
Barrier: 2.42 ± 0.02 eV

Reactant: O=C=C=C1CC1Br
Product: O=C=C(Br)C1=CC1
Reaction energy: 0.06 ± 0.02 eV
Barrier: 2.58 ± 0.09 eV

Reactant: O=C=C=C1CC1Br
Product: C=C(Br)C=C=C=O
Reaction energy: -0.91 ± 0.02 eV
Barrier: 2.88 ± 0.09 eV

Reactant: O=C=C=C1CC1Br
Product: Br/C=C1\C#COC1
Reaction energy: 2.68 ± 0.09 eV
Barrier: 3.35 ± 0.02 eV

Reactant: O=C=C=C1CC1Br
Product: OC#CC1=CC1Br
Reaction energy: 0.97 ± 0.02 eV
Barrier: 3.73 ± 0.02 eV